Isomers by computed energy, eV (gas phase, no zero-point energy; best shapes found)

isomer,energy
C=C1CC=C1OC,0.00
C=C1CCC12CO2,0.20 ± 0.01
C=C=C(C=C)OC,0.33 ± 0.01
COC1=CC=C1C,1.42 ± 0.01
COC1=C2CC2C1,2.00 ± 0.01

isomer,energy
CN1CC(=O)CC(O)C1,0.00
CN(C)CC(=O)/C=C\O,0.38 ± 0.03
CN(C)C/C(O)=C/C=O,0.42 ± 0.03

isomer,energy
C=C(C)C(=O)C(=C)PN,0.00
C=C(C)C(=O)/C=C/PN,0.03 ± 0.03
C=C(C)C1(O)C=C1PN,1.73 ± 0.03
CC1(C)OC12C=C2PN,2.29 ± 0.03

isomer,energy
N[C@@H]1CC(=O)C[C@@H]1O,0.00
NCCC(=O)/C=C\O,0.33 ± 0.02
NCC/C(O)=C/C=O,0.38 ± 0.02
NC/C=C(O)/C=C\O,0.76 ± 0.02
O/C=C\C1(O)CCN1,1.29 ± 0.02

isomer,energy
C=C(C)/C=N\N=C(/C)N,0.00
CC(=N)/N=N/C=C(C)C,0.22 ± 0.03
CC(=N)N1N=CC1(C)C,0.47 ± 0.03
C=C(N)N1N=CC1(C)C,0.86 ± 0.03

isomer,energy
O=C(S)CC(=O)/C=C\O,0.00
O=CC/C(O)=C/C(=O)S,0.04 ± 0.03
O=CCC(=O)/C=C(\O)S,0.25 ± 0.03
O=CCC(=O)CC(O)=S,0.33 ± 0.03
O=C[C@@H]1C(=O)[C@@H]1[C@H](O)S,2.03 ± 0.03